Calculated reaction energies (gas phase, no zero-point energy; relative to separate molecules; from a machine-learned potential, ±0.8 kcal/mol)

reaction, reaction energy (kcal/mol)
C=CC(F)SC.CS/C(N)=N\O>>CSC(=N)N(O)CCC(F)SC  -15.9
C=CC(F)SC.CS/C(N)=N\O>>CS[C@@H](F)CC[C@](N)(N=O)SC  -8.4